Isomers, calculated energies in kcal/mol (gas phase, electronic energies; best shapes found; ±0.7 kcal/mol)

| isomer | energy |
|---|---|
| C[C@H]1C[C@H](NCN)OC1=S | 0.0 |
| CC(C/C=N\CN)C(O)=S | 11.5 |
| CC1=C(S)OC(NCN)C1 | 17.0 |
| CC(C/C=[NH+]/CN)C(=O)[S-] | 19.6 |